Calculated reactions (gas phase, no zero-point energy; reactants and products apart; closed-shell steps only)

reactant: Cl[C@H]1C[C@H]1[C@@H:1]1[CH2:2][O:3]1
product: Cl[C@H]1C[C@H]1[CH2:1][CH:2]=[O:3]
bonds: broken C1–O3, C2–H4; formed C1–H4
reaction energy: -21.9 ± 0.5 kcal/mol
barrier: 58.9 ± 2.1 kcal/mol

reactant: Cl[C@H]1C[C@H]1[C@@H:1]1[CH2:2][O:3]1
product: Cl[C@H]1C[C@H]1[C:1]([CH3:2])=[O:3]
bonds: broken C1–H4, C2–O3; formed C2–H4
reaction energy: -29.6 ± 0.5 kcal/mol
barrier: 61.8 ± 2.1 kcal/mol

reactant: Cl[C@H]1C[C@H:1]1[C@@H:2]1C[O:3]1
product: ClC1C/[C:1]1=[CH:2]\C[OH:3]
bonds: broken C1–H4, C2–O3; formed O3–H4
reaction energy: -0.4 ± 0.5 kcal/mol
barrier: 68.3 ± 0.5 kcal/mol

reactant: Cl[C@H]1[CH2:1][C@H:2]1[C@@H:3]1CO1
product: ClC([CH3:1])/[CH:2]=[C:3]1\CO1
bonds: broken C1–C2, C3–H4; formed C1–H4
reaction energy: -3.1 ± 0.5 kcal/mol
barrier: 69.8 ± 2.1 kcal/mol

reactant: C1O[C@@H]1[C@@H]1[CH2:1][C@@H:2]1[Cl:3]
product: C1OC1C1[CH:1]=[CH:2]1.[ClH:3]
bonds: broken C1–H4, C2–Cl3; formed Cl3–H4
reaction energy: 41.4 ± 0.5 kcal/mol
barrier: 79.3 ± 0.5 kcal/mol

reactant: C=C(C)[C:1](CC)([F:2])[NH:3]C
product: C=C(C)/[C:1](CC)=[N:3]\C.[FH:2]
bonds: broken C1–F2, N3–H4; formed F2–H4
reaction energy: 15.8 ± 0.6 kcal/mol
barrier: 40.1 ± 0.6 kcal/mol

reactant: C=C(C)C(F)([CH2:1]C)[NH:2]C
product: C=C(C)C(F)([CH-:1]C)[NH2+:2]C
bonds: broken C1–H3; formed N2–H3
reaction energy: 77.8 ± 0.6 kcal/mol
barrier: 78.6 ± 0.6 kcal/mol

reactant: CC[C:2](C(C)=[CH2:1])([F:3])[NH:4]C
product: CC[C:2]1=C(C)[CH2:1][N:4]1C.[FH:3]
bonds: broken C2–F3, N4–H5; formed C1–N4, F3–H5
reaction energy: 29.5 ± 0.6 kcal/mol
barrier: 80.2 ± 0.7 kcal/mol

reactant: C=[C:1](C)[C:2](F)(CC)[NH:3]C
product: C=[CH:1]C.CC/[C:2](F)=[N:3]/C
bonds: broken C1–C2, N3–H4; formed C1–H4
reaction energy: 18.6 ± 0.6 kcal/mol
barrier: 103.0 ± 0.6 kcal/mol

reactant: C=C(C)[C:1](F)([CH2:2]C)[NH:3]C
product: C=C(C)/[C:1](F)=[N:3]\C.C[CH3:2]
bonds: broken C1–C2, N3–H4; formed C2–H4
reaction energy: 19.8 ± 0.6 kcal/mol
barrier: 110.8 ± 0.6 kcal/mol

reactant: C[CH:1]([NH2:2])[NH2:3]
product: C[CH:1]=[NH:2].[NH3:3]
bonds: broken C1–N3, N2–H4; formed N3–H4
reaction energy: 12.6 ± 0.3 kcal/mol
barrier: 58.0 ± 0.3 kcal/mol

reactant: N[CH:1]([CH3:2])[NH2:3]
product: N[CH:1]=[CH2:2].[NH3:3]
bonds: broken C1–N3, C2–H4; formed N3–H4
reaction energy: 15.6 ± 0.3 kcal/mol
barrier: 71.3 ± 0.3 kcal/mol

reactant: C[CH:1](N)[NH2:2]
product: C[C:1](N)=[NH:2].[H:3][H:4]
bonds: broken C1–H3, N2–H4; formed H3–H4
reaction energy: 18.6 ± 0.3 kcal/mol
barrier: 82.8 ± 0.3 kcal/mol

reactant: N[CH:2]([CH3:1])[NH2:3]
product: N[CH:2]=[NH:3].[CH4:1]
bonds: broken C1–C2, N3–H4; formed C1–H4
reaction energy: 7.1 ± 0.3 kcal/mol
barrier: 85.2 ± 2.0 kcal/mol

reactant: N[CH:2]([CH3:1])[NH2:3]
product: N[CH2:2][CH2:1][NH2:3]
bonds: broken C1–H4, C2–N3; formed C1–N3, C2–H4
reaction energy: 5.5 ± 0.3 kcal/mol
barrier: 110.6 ± 0.4 kcal/mol

reactant: CSC(C=O)=[CH2:2].O=CC#[C:1]Br
product: C/[S+]=C(/C=O)[CH2:2][C:1](Br)=C=C[O-]
bonds: formed C1–C2
reaction energy: 12.9 ± 2.1 kcal/mol
barrier: 21.8 ± 0.8 kcal/mol

reactant: C=C(SC)[CH:3]=[O:4].O=[CH:1]C#[C:2]Br
product: C=C(SC)[CH2:3][O:4][C:2](Br)=C=[C:1]=O
bonds: broken C1–H5; formed C2–O4, H5–C3
reaction energy: -23.8 ± 0.8 kcal/mol
barrier: 36.8 ± 0.8 kcal/mol

reactant: BrC#C[CH:2]=[O:1].CSC(=[CH2:3])[CH:4]=O
product: CSC([CH2:3][CH:2](C#CBr)[OH:1])=[C:4]=O
bonds: broken C4–H5; formed O1–H5, C2–C3
reaction energy: -14.1 ± 0.8 kcal/mol
barrier: 37.8 ± 0.8 kcal/mol